Computed reactant, transition state and product (electronic energies, gas phase; from a machine-learned potential, ±0.7 kcal/mol)

CC(=N)C=C=CC(C)N → C#CCC(C)N.CC#N

Reactant (Å):
C -3.1 1.5 1.8
C -1.9 0.7 1.5
N -1.7 -0.4 2.1
C -0.9 1.4 0.6
C 0.2 0.8 0.2
C 1.2 0.1 -0.1
C 1.3 -0.9 -1.3
C 2.4 -0.6 -2.2
N 1.5 -2.3 -0.8
H -2.8 2.5 2.3
H -3.6 1.8 0.9
H -3.8 1.0 2.5
H -0.9 -0.8 1.8
H -1.2 2.3 0.2
H 2.2 0.2 0.5
H 0.4 -0.9 -1.8
H 2.3 0.5 -2.6
H 2.5 -1.3 -3.1
H 3.4 -0.6 -1.7
H 2.4 -2.4 -0.4
H 0.8 -2.5 -0.2

Transition state (Å), 44 kcal/mol above it:
C -2.9 1.5 1.6
C -1.7 0.7 1.3
N -1.3 -0.4 1.6
C -0.7 1.8 0.2
C 0.4 1.2 -0.1
C 1.0 -0.0 0.1
C 1.0 -1.0 -1.0
C 2.2 -0.7 -2.0
N 1.2 -2.4 -0.5
H -2.6 2.4 2.1
H -3.4 1.7 0.7
H -3.6 0.9 2.2
H 0.1 -0.4 0.9
H -1.2 2.8 0.0
H 1.9 0.0 0.7
H 0.1 -1.0 -1.5
H 2.0 0.3 -2.4
H 2.2 -1.4 -2.8
H 3.1 -0.7 -1.5
H 2.1 -2.5 -0.1
H 0.5 -2.6 0.2

Product (Å), at 3 kcal/mol:
C -3.0 0.6 1.1
C -2.2 -0.6 1.3
N -1.6 -1.6 1.3
C -0.1 2.6 -0.2
C 0.5 1.6 0.1
C 1.1 0.3 0.5
C 1.0 -0.8 -0.6
C 1.8 -0.4 -1.8
N 1.3 -2.1 -0.2
H -2.4 1.5 1.5
H -3.2 0.8 0.1
H -3.9 0.6 1.7
H 0.6 -0.1 1.4
H -0.5 3.5 -0.5
H 2.1 0.5 0.7
H -0.1 -0.8 -0.9
H 1.6 0.6 -2.2
H 1.7 -1.1 -2.6
H 2.9 -0.4 -1.5
H 2.3 -2.1 0.2
H 0.7 -2.4 0.6

Bond lengths, start to saddle to product (Å; atoms in order): C2–C4 1.49, 1.84, 4.14; N3–H13 1.02, 1.53, 2.70; C6–H13 2.98, 1.22, 1.09


C=[O+]C.COC(=O)OCC#N → C=O.C[O+](C)C(=O)OCC#N (substitution at carbon)

Reactant (Å):
C -0.1 1.5 2.3
O 0.8 0.8 1.3
C 0.5 -0.5 1.3
O -0.1 -1.1 2.1
O 1.2 -1.0 0.2
C 1.1 -2.4 0.1
C -1.3 1.9 1.5
N -2.2 2.0 0.9
H -0.3 0.9 3.1
H 0.5 2.4 2.5
H 1.7 -2.8 0.9
H 1.7 -2.6 -0.8
H 0.1 -2.8 0.0
C 0.8 0.4 -1.7
O -0.2 -0.0 -2.4
C -1.5 0.4 -2.0
H 1.8 0.1 -2.1
H 0.7 1.2 -1.0
H -1.5 1.2 -1.3
H -2.0 0.7 -3.0
H -2.0 -0.5 -1.6

Transition state (Å), 55 kcal/mol above it:
C -0.6 1.6 2.2
O 0.2 0.8 1.2
C -0.1 -0.5 1.2
O -0.7 -1.1 2.0
O 0.4 -0.9 -0.0
C 0.3 -2.4 -0.2
C -1.9 1.8 1.5
N -2.8 1.9 0.8
H -0.8 1.0 3.1
H -0.1 2.5 2.4
H 0.9 -2.8 0.6
H 0.8 -2.6 -1.1
H -0.7 -2.7 -0.1
C 2.2 0.7 -1.7
O 1.3 0.3 -2.3
C -0.9 0.1 -1.6
H 3.2 0.9 -2.3
H 2.2 0.9 -0.6
H -0.8 1.1 -1.2
H -0.8 -0.1 -2.6
H -1.6 -0.5 -1.0

Product (Å), at 14 kcal/mol:
C -1.6 1.8 2.2
O -0.9 1.3 1.1
C -0.8 -0.0 1.0
O -1.2 -0.8 1.8
O -0.1 -0.4 -0.1
C -0.1 -1.8 -0.4
C -3.1 1.7 1.9
N -4.2 1.5 1.6
H -1.4 1.3 3.1
H -1.4 2.9 2.2
H 0.2 -2.3 0.5
H 0.7 -2.0 -1.2
H -1.1 -2.1 -0.8
C 3.8 -0.9 -1.6
O 2.7 -0.8 -1.3
C -0.2 0.5 -1.4
H 4.2 -1.1 -2.7
H 4.6 -0.8 -0.9
H 0.0 1.5 -1.0
H 0.6 0.1 -2.0
H -1.1 0.3 -1.8

Bond lengths, start to saddle to product (Å; atoms in order): O15–C16 1.48, 2.32, 3.09; O5–C16 3.74, 2.30, 1.49